Isomers, calculated energies in kcal/mol (gas phase, electronic energies; best shapes found; from a machine-learned potential, ±0.6 kcal/mol)

C[C@H]1OCN[C@@H]1N  0
C[C@H]1OCN[C@H]1N  2
CC(C=N)OCN  11

C#CC(N)=C=CC(C)Br  0
C=C=C(N)C#CC(C)Br  1
C=CC(N)=C=C1CC1Br  4
C=[C-]C([NH3+])=C=C=C(C)Br  57

CNC(N)N(O)C=S  0
C/N=C/N(O)C(N)S  8
CN[C@H]1N[C@H](S)N1O  23
CNC1NC([S-])[NH+]1O  35

O=C1SS[C@H]2CCOC[C@H]12  0
O=C(SS)C1=CCCOC1  16
C=C(CCC=O)C(=O)SS  17
C=C/C=C(\CO)C(=O)SS  27
O/C(SS)=C1\CO[C@H]2C[C@@H]12  44

CC(=O)Cn1cccc1  0
CC(=O)CC1C=CC=N1  8
C/C(O)=C\n1cccc1  10
C=C1CN2C=CCC2O1  22
C/C([O-])=C/[N+]1=CC=CC1  28
C=C([O-])C[N+]1=CCC=C1  62

C[C@H]1CCO[C@]1(Cl)C=C=N  0
CC(CC=O)C(Cl)=C=CN  12
C[C@H]1CCO[C@]1(Cl)C#CN  14